Computed reactions, easiest found (electronic energies, gas phase; relative to separate molecules; products apart, ions in contact; closed-shell steps only; machine-learned potential)

From COCC#CSC
  C=C=CSC.C=O   barrier 208 ± 2 kJ/mol, ΔE = +32 ± 2 kJ/mol
  COCC(C)=C=S   barrier 266 ± 9 kJ/mol, ΔE = -68 ± 2 kJ/mol
  C=[S+]/[C-]=C/COC   barrier 294 ± 2 kJ/mol, ΔE = +155 ± 2 kJ/mol

From C=CSCCF.FC1=NCNO1
  C[C@@H](SCCF)[C@]1(F)N=CNO1   barrier 182 ± 4 kJ/mol, ΔE = -141 ± 4 kJ/mol
  C/C=[S+]/CCF.FC1=NC[N-]O1   barrier 195 ± 4 kJ/mol, ΔE = +175 ± 9 kJ/mol

From C=C(C)OOC(=C)OC
  COC(=O)CCC(C)=O   barrier 19 ± 2 kJ/mol, ΔE = -449 ± 2 kJ/mol

From C=NC(C)(CC)C(=O)C(C)C
  C#N.CC/C(C)=C(/O)C(C)C   barrier 214 ± 3 kJ/mol, ΔE = +55 ± 3 kJ/mol
  C/N=C(\C)C(=O)C(C)C.C=C   barrier 218 ± 3 kJ/mol, ΔE = +91 ± 3 kJ/mol
  C/C=C(\C)C(=O)C(C)C.C=N   barrier 306 ± 3 kJ/mol, ΔE = +74 ± 3 kJ/mol
  C=N[C@@]1(C)CC[C@]1(O)C(C)C   barrier 350 ± 9 kJ/mol, ΔE = +48 ± 3 kJ/mol

From CC(=O)C(C)C(O)(O)F
  CC(=O)C(C)C(=O)O.F   barrier 156 ± 3 kJ/mol, ΔE = +18 ± 3 kJ/mol
  C/C=C(/C)O.O=C(O)F   barrier 161 ± 3 kJ/mol, ΔE = +78 ± 3 kJ/mol
  CC(=O)C(C)C(=O)F.O   barrier 186 ± 3 kJ/mol, ΔE = +45 ± 3 kJ/mol
  C=C(O)C(C)C(O)(O)F   barrier 296 ± 3 kJ/mol, ΔE = +57 ± 3 kJ/mol
  C/C(O)=C(\C)C(O)(O)F   barrier 310 ± 3 kJ/mol, ΔE = +59 ± 3 kJ/mol
  CCC(C)=O.O=C(O)F   barrier 365 ± 3 kJ/mol, ΔE = +34 ± 3 kJ/mol

From C=C1CNC(F)S1
  C=C1CN=CS1.F   barrier 149 ± 2 kJ/mol, ΔE = +22 ± 2 kJ/mol
  C=C(S)C/N=C/F   barrier 206 ± 2 kJ/mol, ΔE = +51 ± 2 kJ/mol
  C=C(S)C/N=C\F   barrier 210 ± 2 kJ/mol, ΔE = +48 ± 2 kJ/mol
  FC1CC(=S)CN1   barrier 226 ± 2 kJ/mol, ΔE = -21 ± 2 kJ/mol
  CC(=S)C/N=C/F   barrier 251 ± 2 kJ/mol, ΔE = +37 ± 2 kJ/mol
  N=CF.S=C1CC1   barrier 291 ± 2 kJ/mol, ΔE = +189 ± 2 kJ/mol

From C[SiH2][C@@H](C[C@H](C)O)B(C)N
  CCC[C@@H](B(C)N)[Si@H](C)O   barrier 304 ± 3 kJ/mol, ΔE = -176 ± 3 kJ/mol
  C.C[SiH2]C(CC=O)B(C)N   barrier 381 ± 3 kJ/mol, ΔE = +44 ± 3 kJ/mol
  CC=O.C[SiH2]C(C)B(C)N   barrier 386 ± 3 kJ/mol, ΔE = +58 ± 3 kJ/mol

From CC(C)(N)CC(O)=S
  CC(C)(N)CC(=O)S   barrier 136 ± 2 kJ/mol, ΔE = +3 ± 2 kJ/mol
  CC1(C)CC(O)(S)N1   barrier 218 ± 2 kJ/mol, ΔE = +84 ± 2 kJ/mol
  CC(C)(N)/C=C(\O)S   barrier 239 ± 2 kJ/mol, ΔE = +56 ± 2 kJ/mol
  CC(C)=CC(O)=S.N   barrier 292 ± 2 kJ/mol, ΔE = +68 ± 2 kJ/mol
  CC(C)(C)N.O=C=S   barrier 353 ± 2 kJ/mol, ΔE = -27 ± 2 kJ/mol
  CC(C)(N)C=C=S.O   barrier 356 ± 3 kJ/mol, ΔE = +139 ± 2 kJ/mol
  C.CC(=N)CC(O)=S   barrier 373 ± 9 kJ/mol, ΔE = +67 ± 2 kJ/mol

From CC(=C\O)/C(=C/P)C(C)C
  C.C/C=C(C=P)/C(C)=C/O   barrier 305 ± 3 kJ/mol, ΔE = +59 ± 3 kJ/mol
  C/C(=C\O)[C@@]1(CP)C[C@H]1C   barrier 326 ± 9 kJ/mol, ΔE = +23 ± 3 kJ/mol

From C/C=C(F)/C(O)=C(/N)CC
  C/C=C(N)/C(O)=C(/F)CC   barrier 157 ± 3 kJ/mol, ΔE = 0 ± 3 kJ/mol
  CC[C@@]1(N)C(O)=C(F)[C@H]1C   barrier 157 ± 3 kJ/mol, ΔE = +52 ± 3 kJ/mol
  C/C=C(\F)C(O)C(=N)CC   barrier 339 ± 3 kJ/mol, ΔE = -1 ± 3 kJ/mol

From F[C@@H]1C[C@H]2C[C@H](N2)O1
  O[C@H](F)C[C@H]1CC=N1   barrier 192 ± 2 kJ/mol, ΔE = -1 ± 2 kJ/mol
  C=COC(F)CC=N   barrier 236 ± 9 kJ/mol, ΔE = +18 ± 2 kJ/mol
  O[C@@H]1C[C@H](/C=C/F)N1   barrier 398 ± 2 kJ/mol, ΔE = +56 ± 2 kJ/mol

From CC(=N)C(C)C(C)=S
  CC1=C(C)C(C)(N)S1   barrier 210 ± 2 kJ/mol, ΔE = +2 ± 3 kJ/mol
  C=C1NS[C@@H](C)[C@H]1C   barrier 262 ± 9 kJ/mol, ΔE = +20 ± 2 kJ/mol
  CC1=C(C)C(C)NS1   barrier 311 ± 9 kJ/mol, ΔE = -1 ± 2 kJ/mol
  C.CC(=S)C(C)C#N   barrier 416 ± 3 kJ/mol, ΔE = +24 ± 2 kJ/mol